[R]NC(=S)NC(C)(C)C ([1,3] hydrogen shift): computed barriers against R (gas phase, electronic energies; closed-shell steps only; lowest routes found; machine-learned potential, ±3 kJ/mol)

R = mercapto: CC(C)(C)NC(=S)NS → CC(C)(C)[NH2+]/C([S-])=N/S

| R | barrier (kJ/mol) | reaction energy (kJ/mol) |
|---|---|---|
| methoxymethyl | 177 | +98 |
| 2-oxopropyl | 182 | +93 |
| amino | 173 | +79 |
| H | 185 | +97 |
| mercapto | 177 | +81 |